Substituent effects on [R]CC(=O)OC with ammonia, computed (gas phase, no zero-point energy; reactants and products apart; lowest routes found; ±0.6 kcal/mol)

R = cyanomethyl: COC(=O)CCC#N.N → CO.N#CCCC(N)=O

R,barrier / kcal/mol,reaction energy / kcal/mol
dimethylamino,39.0,-0.1
fluoro,39.8,-0.2
allyl,42.8,4.1
cyanomethyl,44.1,3.8
methoxy,44.5,0.5
methylthio,46.1,2.0